[1,3] hydrogen shift, calculated reaction energy (gas phase, electronic energies; closed-shell steps only; from a machine-learned potential)

reaction energy in kcal/mol
- C=CC(O)C(=O)CO → C=C/C(O)=C(\O)CO: +7.1 ± 0.3
- CCOC(N)=S → CCOC(=N)S: +12.5 ± 0.4
- CC#CC(O)C(=O)CO → CC#CC(O)/C(O)=C\O: +11.9 ± 0.4
- CC(C#CN)(CCl)C(O)=S → CC(C#CN)(CCl)C(=O)S: -4.0 ± 0.7
- CC/C=C(\S)NCS → CCCC(=S)NCS: -18.7 ± 0.6